Lowest calculated barriers found (electronic energies, gas phase; reactants and products apart; from a machine-learned potential, ±0.6 kcal/mol)

FB(F)F.c1cc[nH]c1

| product | barrier (kcal/mol) | reaction energy (kcal/mol) | kind |
|---|---|---|---|
| FB(F)[C@@H]1C=CN[C@@H]1F | 41.5 | +36.3 |  |
| F.FB(F)c1ccc[nH]1 | 42.5 | +21.8 |  |
| F.FB(F)c1cc[nH]c1 | 44.1 | +22.5 |  |
| FB(F)[C@@H]1C=C[C@H](F)N1 | 50.5 | +41.6 |  |
| FC1C=CC=[NH+][B-]1(F)F | 71.6 | +37.7 |  |
| F[B-](F)(F)C1=CC=[NH+]C1 | 72.1 | +21.4 | addition |


FB(F)F.Sc1ccc[nH]1

| product | barrier (kcal/mol) | reaction energy (kcal/mol) | kind |
|---|---|---|---|
| F.FB(F)n1cccc1S | 33.5 | +14.4 |  |


C[Si](C)(C)c1ccc[nH]1.FB(F)F

| product | barrier (kcal/mol) | reaction energy (kcal/mol) | kind |
|---|---|---|---|
| C[Si](C)(C)c1ccc(B(F)F)[nH]1.F | 42.5 | +22.0 |  |
| C[Si](C)(C)C=C=C/C=[NH+]\[B-](F)(F)F | 83.3 | +15.4 |  |